Computed reactant, transition state and product (electronic energies, gas phase; ±1.4 kcal/mol)

CO[C@@](Br)(C=O)[C@@H]1SN1N → CO[C@@](Br)(C=O)[C@H](S)N=N

Start (Å)
C 1.78 1.34 0.88
O 0.37 1.50 1.04
C -0.39 0.83 0.09
Br -2.25 1.29 0.52
C -0.20 1.47 -1.29
O -0.14 0.90 -2.34
C -0.29 -0.67 0.23
S 0.99 -1.59 -0.66
N -0.87 -1.49 -0.78
N -1.56 -2.57 -0.23
H 2.24 2.12 1.48
H 2.08 1.46 -0.16
H 2.11 0.36 1.23
H -0.12 2.57 -1.19
H -0.45 -0.98 1.26
H -1.03 -3.03 0.50
H -1.70 -3.24 -0.98

Saddle point (Å), 19.9 kcal/mol above the start
C 1.83 1.45 0.85
O 0.42 1.37 1.10
C -0.35 0.73 0.15
Br -2.20 1.36 0.54
C -0.14 1.30 -1.25
O -0.26 0.67 -2.27
C -0.34 -0.78 0.30
S 1.20 -1.59 -0.17
N -1.35 -1.35 -0.61
N -1.45 -2.58 -0.48
H 2.17 2.34 1.39
H 2.05 1.56 -0.21
H 2.33 0.56 1.22
H 0.09 2.38 -1.24
H -0.65 -1.00 1.33
H -0.70 -3.07 0.05
H -2.07 -3.07 -1.10

Product (Å), -10.9 kcal/mol from the start
C 1.80 1.31 0.92
O 0.42 1.14 1.25
C -0.43 0.61 0.30
Br -2.17 1.50 0.63
C -0.13 1.07 -1.12
O -0.10 0.34 -2.07
C -0.61 -0.91 0.47
S 0.96 -1.79 0.28
N -1.75 -1.39 -0.32
N -1.52 -2.37 -1.04
H 2.07 2.33 1.20
H 2.00 1.15 -0.14
H 2.39 0.60 1.48
H 0.04 2.16 -1.19
H -0.90 -1.05 1.52
H 0.88 -1.88 -1.06
H -2.40 -2.59 -1.51

Changing bonds at start, saddle and product (Å; atoms numbered as listed): S8-N9 1.86, 2.60, 2.80; N10-H16 1.02, 1.04, 2.44; S8-H16 2.74, 2.42, 1.34